Computed reactions and barriers (electronic energies, gas phase; machine-learned potential)

reactant: [SiH3][C@H]1CS[C@H:2](C#[CH:1])[C@@H:3]1[OH:4]
product: [SiH3]C(CS[CH:2]=C=[CH2:1])[CH:3]=[O:4]
bonds: broken C2–C3, O4–H5; formed C1–H5
barrier: 1.70 ± 0.03 eV
reaction energy: 0.29 ± 0.03 eV

reactant: O[C@@H]1[C@@H]([SiH3])[CH2:4][S:3][C@@H:2]1C#[CH:1]
product: O[C@H]([C@@H]([SiH3])[CH:4]=[S:3])[CH:2]=C=[CH2:1]
bonds: broken C2–S3, C4–H5; formed C1–H5
barrier: 2.34 ± 0.03 eV
reaction energy: 0.60 ± 0.03 eV

reactant: O[C@H]1[C@@H]([C:2]#[CH:1])[S:3]C[C@@H:4]1[SiH3]
product: OC1C2[C-:2]3[CH2:1][C:4]1([SiH3])C[S+:3]23
bonds: broken C4–H5; formed C1–C4, C1–H5, C2–S3
barrier: 2.95 ± 0.09 eV
reaction energy: 0.88 ± 0.03 eV

reactant: C#C[C@H]1SC[C@H:1]([SiH3])[C@H:2]1[OH:3]
product: C#CC(SC[CH2:1][SiH3])[CH:2]=[O:3]
bonds: broken C1–C2, O3–H4; formed C1–H4
barrier: 3.91 ± 0.03 eV
reaction energy: 0.48 ± 0.03 eV